Dissociation, calculated barrier (gas phase, no zero-point energy)

barrier in kJ/mol
[O-]/C(O)=C\CF → C=CC(=O)O.[F-]: 43 ± 2
CC(N)/C(N=S)=N\C#N → CC=[NH2+].N#CN=C=N[S-]: 71 ± 9
C/C=C(\C)SC(C)(N)Br → C/C=C(\C)SC(C)=[NH2+].[Br-]: 79 ± 3
CC(N)(Cl)/C(F)=C(/C#N)CO → CC(=[NH2+])/C(F)=C(/C#N)CO.[Cl-]: 85 ± 3
C/C=C(\C)SC(C)(N)Br → C/C=C(\C)[S-].CC(=[NH2+])Br: 191 ± 3
C[BH-](Cl)C(N)=[NH2+] → CBC(N)=[NH2+].[Cl-]: 214 ± 2